Calculated reactions (electronic energies, gas phase; machine-learned potential)

reaction, barrier (kcal/mol)
CC(=N)C(C)(C)C(C)=O>>CC#N.CC(C)=C(C)O,39.2 ± 0.6
CC(=N)C(C)(C)C(C)=O>>C=C1NC(C)(O)C1(C)C,58.9 ± 0.7
CC(=N)C(C)(C)C(C)=O>>C=C(N)C(C)(C)C(C)=O,68.7 ± 0.6
CC(=N)C(C)(C)C(C)=O>>C=C=N.CC(C)=C(C)O,68.9 ± 0.7
CC(=N)C(C)(C)C(C)=O>>C=C(O)C(C)(C)C(C)=N,69.3 ± 0.6
CC(=N)C(C)(C)C(C)=O>>CC1NCC(=O)C1(C)C,82.5 ± 2.1
CC(=N)C(C)(C)C(C)=O>>C.CC(=O)C(C)(C)C#N,99.3 ± 0.7